Calculated reactions, lowest barriers found (gas phase, no zero-point energy; reactants and products apart)

C/C=N/C=N/N.C=C(C)SCBr
  CC(N=C=NN)C(C)(C)SCBr   activation energy 41 ± 1 kcal/mol, energy change -18 ± 1 kcal/mol

CC#C/C(C)=C1\CCOC1
  CC=C=C(C)C1=CCOC1   activation energy 51 ± 1 kcal/mol, energy change 1 ± 1 kcal/mol
  CC#C[C@]1(C)[C@@H]2COC[C@@H]21   activation energy 72 ± 2 kcal/mol, energy change 9 ± 1 kcal/mol
  CC#C/C(C)=C(/C=O)CC   activation energy 90 ± 2 kcal/mol, energy change -5 ± 1 kcal/mol

N[C@@]12N[C@@H]1C(=O)O2
  NC(=O)NC=C=O   activation energy 17 ± 1 kcal/mol, energy change -35 ± 1 kcal/mol

CCN(O)C(=O)NO
  CCN([O-])C(=O)[NH2+]O   activation energy 28 ± 1 kcal/mol, energy change 27 ± 1 kcal/mol
  CCN(O)/C(O)=N\O   activation energy 50 ± 1 kcal/mol, energy change 15 ± 1 kcal/mol
  CC[NH+](O)C1([O-])NO1   activation energy 55 ± 1 kcal/mol, energy change 34 ± 1 kcal/mol
  C=C.O/N=C(/O)NO   activation energy 61 ± 1 kcal/mol, energy change 38 ± 1 kcal/mol
  C/C=N/C(=O)NO.O   activation energy 65 ± 1 kcal/mol, energy change -24 ± 1 kcal/mol
  C/C=N\C(=O)NO.O   activation energy 65 ± 1 kcal/mol, energy change -21 ± 1 kcal/mol
  C=C.O/N=C(\O)NO   activation energy 68 ± 1 kcal/mol, energy change 35 ± 1 kcal/mol